[1,4] shift of a group, calculated (gas phase, no zero-point energy; from a machine-learned potential)

barrier, reaction energy in kJ/mol
C=C(C)N(C)SC#N | C/C(CC#N)=[N+](\C)[S-] | 134 ± 2 | -12 ± 2
CC(=O)/N=C\B(O)O | [CH]/N=C(/C)OB(O)O | 155 ± 2 | +93 ± 2
[O-]/C(O)=N/Cc1ccco1 | O=C=NCC1(O)C=C[CH-]O1 | 174 ± 3 | +149 ± 3
C=C1CC/C1=C1/OCC1=S | C=C1CC/C1=C(/[O-])C1=[S+]C1 | 187 ± 9 | +99 ± 9
CN/N=C(/C/N=C/N)OC | C[NH+](C)/N=C(\[O-])C/N=C/N | 221 ± 9 | -37 ± 3